[1,3] hydrogen shift, calculated (gas phase, electronic energies; closed-shell steps only; machine-learned potential, ±0.6 kcal/mol)

(barrier, reaction energy; kcal/mol)
COC(C)(S)N=O | COC(C)([S-])[NH+]=O | 26.3 | 9.7
CCO[C@@](C)(F)[C@@](N)(O)S | CCO[C@@](C)(F)[C@@]([NH3+])(O)[S-] | 32.8 | 12.7
C=C(Cl)CC=O | C=C(Cl)/C=C/O | 64.8 | 3.4
[BH3-]/[O+]=C\C=C\CC(C)=O | [BH3-]/[O+]=C\C=C\CC(=C)O | 72.2 | 8.7
N[C@@H]1C[C@H]1CO | [NH3+][C@@H]1[CH-][C@H]1CO | 73.5 | 71.0
CC/C=C/C(O)=N\C | CC/C=C/C(=O)NC | 31.8 | -13.3
C/C=C/CC(CN)SN | C/C=C/C[C-](C[NH3+])SN | 62.4 | 45.6
C/C=N/C(N)OCCO | C=CNC(N)OCCO | 74.3 | 7.9
CC1CC=C(O)C1(C)C | CC1CCC(=O)C1(C)C | 64.0 | -11.8
C=C1SC(Br)C(=O)C1=C | C=c1sc(Br)c(O)c1=C | 73.7 | 5.8
CC(O)(CO)/N=C/N | CC(O)(CO)NC=N | 48.1 | -4.0
O=NC1C2=C(O)NCN21 | O=N[C@@H]1[C@@H]2C(=O)NCN12 | 27.2 | -48.6
C=C=C(N)N/C(S)=C\C | C=C/C(N)=N/C(S)=C\C | 35.2 | -28.7
CC(=O)CC(O)(F)F | C/C(O)=C\C(O)(F)F | 67.8 | 13.4
O=C1CPC(=O)C=N1 | O=C1CPC(O)=C=N1 | 72.6 | 35.8